Calculated reaction energies (electronic energies, gas phase; reactants and products apart; closed-shell steps only; from a machine-learned potential)

**COC1CCCO1**

| product | reaction energy (kJ/mol) | kind |
|---|---|---|
| C1=COCC1.CO | 99 ± 1 | loss of methanol |
| COCCCC=O | 27 ± 1 |  |
| CO/C=C\CCO | 68 ± 1 |  |
| C=CCC(O)OC | 35 ± 1 |  |
| CCCC(=O)OC | -84 ± 1 |  |

---

**C#CC(=S)OCSC**

| product | reaction energy (kJ/mol) | kind |
|---|---|---|
| C=C=C=S.CSC=O | 30 ± 2 |  |
| CSCOC1=C=CS1 | 227 ± 2 | ring closure (ring of 4) |
| C#CC=S.CSC=O | 40 ± 2 |  |
| SC1=C=CCSCO1 | 10 ± 2 |  |

---

**O=C=C(O)S.O[C@H]1C[C@H]1SS**

| product | reaction energy (kJ/mol) | kind |
|---|---|---|
| O=C(O[C@H]1C[C@H]1SS)[C@@H](O)S | -196 ± 3 | addition |

---

**CC(=O)C1CCCO1**

| product | reaction energy (kJ/mol) | kind |
|---|---|---|
| C/C(O)=C/CCC=O | 34 ± 1 |  |
| C=C(O)C1CCCO1 | 44 ± 1 | [1,3] hydrogen shift |
| C=CCO/C=C(/C)O | 117 ± 1 |  |
| C=CCC(O)C(C)=O | 25 ± 1 |  |
| CC(=O)/C=C\CCO | 38 ± 1 |  |

---

**CC1[BH2-][OH+]/C(=C(\N)O)C1=N**

| product | reaction energy (kJ/mol) | kind |
|---|---|---|
| CC1[BH2-][OH+]C(C(N)=O)=C1N | -61 ± 3 | [1,5] hydrogen shift |
| C[C@H]1[BH2-]O[C@@H](C(N)=O)C1=[NH2+] | -108 ± 3 |  |
| CC[BH2-][OH+]/C(C#N)=C(\N)O | 81 ± 3 |  |

---

**C=NCCBr.N=C1CSCS1**

| product | reaction energy (kJ/mol) | kind |
|---|---|---|
| BrC/C=N/CNC1CSCS1 | -49 ± 3 | addition |
| NC1(C/N=C/CBr)CSCS1 | -87 ± 3 | addition |

---

**C[C@]1([SiH3])S[C@H]1O**

| product | reaction energy (kJ/mol) | kind |
|---|---|---|
| C/C(=C/O)S[SiH3] | -71 ± 2 |  |
| CC(O)C([SiH3])=S | 5 ± 2 |  |
| C/C([SiH3])=C(/O)S | -2 ± 2 |  |
| C=C([SiH3])C(O)S | 21 ± 2 |  |

---

**CC(=O)N(C)C#CF**

| product | reaction energy (kJ/mol) | kind |
|---|---|---|
| Cc1oc(F)[c-][n+]1C | -1 ± 2 | ring closure (ring of 5) |
| CN1[C]C(F)CC1=O | -79 ± 2 |  |
| C=[N+](/[C-]=C/F)C(C)=O | 80 ± 2 | [1,4] hydrogen shift |
| CN=C=C(F)C(C)=O | -73 ± 2 | [1,3] shift of a group |
| CO/C(C)=N/C#CF | 53 ± 2 | [1,3] shift of a group |
| C=C(O)N(C)C#CF | 107 ± 2 | [1,3] hydrogen shift |
| C=NC#CF.CC=O | 158 ± 2 | loss of acetaldehyde |

---

**C=C[Si@H]1C(=O)N1[C@@](C)(O)Cl**

| product | reaction energy (kJ/mol) | kind |
|---|---|---|
| C=C[SiH]1N=C1O.CC(=O)Cl | 75 ± 3 |  |
| C=C[SiH]1C(=O)N1C(C)=O.Cl | 10 ± 3 | loss of hydrogen chloride |
| C=C[SiH](O)C(=O)/N=C(/C)Cl | -144 ± 3 |  |
| C=C[SiH]1NC1=O.CC(=O)Cl | 36 ± 3 |  |

---

**CC(=C=CC=N)CCl**

| product | reaction energy (kJ/mol) | kind |
|---|---|---|
| C#CC(C)CCl.C#N | 62 ± 2 | loss of hydrogen cyanide |
| C=C(C)C#CC=N.Cl | 78 ± 2 | loss of hydrogen chloride |
| C=C(/C=C\C=N)CCl | -34 ± 2 | [1,3] hydrogen shift |
| N/C=C\C1=C(CCl)C1 | 71 ± 2 |  |
| C#CC(=C)CCl.C=N | 143 ± 2 |  |
| CC1(CCl)C=CC=N1 | -120 ± 2 |  |
| C#N.C=C=C(C)CCl | 54 ± 2 | loss of hydrogen cyanide |

---

**C=CC(=C)C(C)CF**

| product | reaction energy (kJ/mol) | kind |
|---|---|---|
| CC(CF)C1=CCC1 | 34 ± 2 | ring closure (ring of 4) |
| C=CC(=C)C(=C)C.F | 41 ± 2 | loss of hydrogen fluoride |
| C=C1CCCC1CF | -59 ± 2 |  |

---

**CCC=C=NCCF**

| product | reaction energy (kJ/mol) | kind |
|---|---|---|
| C=CF.CCCC#N | -34 ± 2 |  |
| C=CN=C=CCC.F | 44 ± 2 | loss of hydrogen fluoride |
| C#CNCCF.C=C | 170 ± 2 | loss of ethylene |
| C=CF.CCC=C=N | 82 ± 2 |  |